Computed activation energies (gas phase, no zero-point energy; closed-shell steps only; from a machine-learned potential, ±0.7 kcal/mol)

reactant: O=C1COCCC1CF
product: C=C1CCOCC1=O.F
barrier: 59.2 kcal/mol

reactant: O=C1COCCC1CF
product: C=C(O)C(CF)CC=O
barrier: 70.5 kcal/mol

reactant: O=C1COCCC1CF
product: OC1=COCCC1CF
barrier: 71.0 kcal/mol

reactant: O=C1COCCC1CF
product: C=CC(CF)C(=O)CO
barrier: 78.4 kcal/mol

reactant: O=C1COCCC1CF
product: O=CCOC/C=C/CF
barrier: 84.2 kcal/mol